Retro-[4+2] cycloaddition: 6 computed examples (gas phase, no zero-point energy; products apart; closed-shell steps only; from a machine-learned potential, ±2 kJ/mol)

(reaction energy; kJ/mol)
- C1=CCCON=1 → C=CC#N.C=O: -236
- C1=CO[C@@H]2NO[C@@H]2C=1 → C#CC=O.C1=CON1: +40
- CC1=C=C(C)C(C)CO1 → C=O.CC#C/C(C)=C\C: +27
- CC1=C=C(C)C(C)CO1 → C=CC.CC#CC(C)=O: +6
- C1=CC2(C=NC1)CC2 → C#N.C=CC=C1CC1: +153
- CNOC1=NCC=C(C)N1C → C#CC.C=N/C(=N/C)ONC: +260